Calculated reactions, lowest barriers found (electronic energies, gas phase; products apart; ±2 kJ/mol)

Reactions of CSC1(F)C=NSC1

| product | barrier (kJ/mol) | reaction energy (kJ/mol) | kind |
|---|---|---|---|
| CSc1cnsc1.F | 183 | -44 | loss of hydrogen fluoride |
| [C-]#[N+]SCC(F)SC | 323 | 106 |  |
| CSC1(F)[C]NSC1 | 328 | 148 | [1,2] hydrogen shift |
| CF.S=C1C=NSC1 | 341 | 70 | loss of fluoromethane |